Ring closure (ring of 6), calculated barrier and reaction energy (gas phase, electronic energies; machine-learned potential)

(barrier, reaction energy; eV)
ClC/C=[O+]/COc1ccccc1 | ClC[C@@H]1OC[O+]=C2C=CC=C[C@H]21 | 0.36 ± 0.04 | -0.49 ± 0.04
C=C=C=NC(C)=S | CC1=NC#CCS1 | 1.33 ± 0.02 | 0.60 ± 0.02
NOC1(C(=O)N=C=C=S)CC1 | [O-]C1=NC(=C=S)[NH2+]OC12CC2 | 0.63 ± 0.09 | 0.33 ± 0.09
C=C(C)/C=C\C(S)=C(/C)Br | CC1=CC=C(S)C(C)(Br)C1 | 1.28 ± 0.03 | -1.09 ± 0.03